Loss of ketene, calculated (electronic energies, gas phase; products apart; closed-shell steps only; from a machine-learned potential)

barrier, reaction energy in kcal/mol
- C=C(O)C(CCN)C(=O)O → C=C=O.NCCCC(=O)O: 96.1 ± 0.7, 16.7 ± 0.7
- C=COC1(C(=S)Cl)CC1 → C=C=O.SC(Cl)=C1CC1: 59.5 ± 0.7, 21.2 ± 0.6
- CC(=O)C(N)C#CS → C=C=O.NC=C=CS: 64.6 ± 0.6, 24.8 ± 0.6
- C#CO[C@@H]1N[C@@H]1N=O → C=C=O.O=NC1C=N1: 28.5 ± 0.6, -13.4 ± 0.6
- C=C(CC(C)=O)CN(C)C → C=C(C)CN(C)C.C=C=O: 65.8 ± 0.7, 27.6 ± 0.7
- CC(=O)NS → C=C=O.NS: 75.6 ± 0.4, 38.1 ± 0.3